Computed activation energies (gas phase, electronic energies; from a machine-learned potential, ±0.5 kcal/mol)

reaction, barrier (kcal/mol)
CC(C)SC#CF >> C=CC.FC=C=S  39.6
CC(C)SC#CF >> CC(C)=[S+]/[C-]=C/F  54.1
CC(C)SC#CF >> CC(C)C1=C(F)S1  62.6
CC(C)SC#CF >> C=CC.FC#CS  65.3